Loss of hydrogen, calculated (electronic energies, gas phase; products apart; closed-shell steps only; from a machine-learned potential)

reaction energy, barrier in kcal/mol
C/C(O)=C/C(=O)[SiH2]O → CC1=CC(=O)[SiH](O)O1.[H][H]: -3.6 ± 0.6, 43.5 ± 0.6
CCC(CN)O[SiH3] → CCC1CN[SiH2]O1.[H][H]: -0.7 ± 0.5, 44.5 ± 0.5
CC/C(P)=N/C(S)Br → CCC(=P)/N=C(\S)Br.[H][H]: 26.0 ± 0.6, 54.2 ± 0.6
O[BH2-][NH+]1CC1CCl → OBC1(CCl)CN1.[H][H]: 14.7 ± 0.5, 60.9 ± 0.5
CCC(CN)O[SiH3] → NCC1CC[SiH2]O1.[H][H]: 12.8 ± 0.5, 74.7 ± 0.5
OCC(O)P → OC1COP1.[H][H]: 26.9 ± 0.3, 78.1 ± 0.4
CC1CCOP1C[SiH3] → C[C@@H]1[C@@H]2COP1C[SiH2]2.[H][H]: 12.6 ± 0.6, 81.1 ± 0.6
O=NBCOCO → O=COCBN=O.[H][H]: 10.4 ± 0.5, 89.1 ± 2.1
CC(O)(O)C(O)F → CC(O)(O)C(=O)F.[H][H]: 22.1 ± 0.5, 89.2 ± 0.5
OCC(O)P → O=CC(O)P.[H][H]: 23.7 ± 0.3, 90.7 ± 0.4
CNCF → C=NCF.[H][H]: 34.4 ± 0.3, 108.4 ± 0.3
CCC(F)CC → C[C@@H]1[C@H](C)[C@H]1F.[H][H]: 47.8 ± 0.4, 119.3 ± 2.0